Isomers, calculated energies in kJ/mol (electronic energies, gas phase; best shapes found; from a machine-learned potential)

isomer,energy
C[C@@H]1C[C@](C)(CF)[C@@H](O)P1,0
C[C@H](CF)C[C@@H](C)PC=O,47 ± 3
C[C@@H](P)C[C@@](C)(C=O)CF,52 ± 3

---

isomer,energy
CC=C=C1CNC(O)N=C1F,0
C/C=C/C1=C(F)N(O)C=NC1,111 ± 3
C/C=C/C1=C(F)C(N=O)NC1,170 ± 3
CC=C=C1CNCC1(F)N=O,234 ± 3
CC=C=C1CN[C@@H]2N(O)[C@]12F,263 ± 3

---

isomer,energy
CCC1(C)CN([SiH2]N)C=C1C,0
CCC1(C)C[SiH2]N(N)C=C1C,172 ± 3
CC[C@@]1(C)C[SiH2][N+](=N)[CH-][C@H]1C,247 ± 3
CCC(C)(C[SiH3])/C(C)=C\N=N,318 ± 3

---

isomer,energy
C=C/C(C)=C/CCS,0
C=C[C@@H](C)[C@@H]1CCS1,8 ± 2
CC1=CCC1CCS,37 ± 2

---

isomer,energy
CC(=O)CC(=O)CC(N)=O,0
NC(=O)CC(=O)CCC=O,21 ± 3
NC(=O)CC(=O)/C=C\CO,73 ± 3
NC(=O)CC(=O)CC1CO1,119 ± 3
N/C(O)=C\C(=O)CC1CO1,154 ± 3
N=C(O)CC(=O)CC1CO1,173 ± 3
[NH3+]/C([O-])=C\C(=O)CC1CO1,205 ± 3

---

isomer,energy
OCCC=P,0
OC/C=C/P,1 ± 1
PC1CCO1,47 ± 1